Computed activation energies (gas phase, electronic energies; relative to separate molecules; closed-shell steps only)

reactant: CC(=[O:3])[OH:4].COC[C:1](N)=[O:2]
product: COC[C:1](N)([OH:2])[O:3]C(C)=[O:4]
bonds: broken O4-H5; formed C1-O3, O2-H5
barrier: 10.9 ± 0.7 kcal/mol

reactant: COCC([NH2:1])=[O:2].C[C:3](O)=[O:4]
product: COCC(=[NH:1])[O:2][C:3](C)(O)[OH:4]
bonds: broken N1-H5; formed O2-C3, H5-O4
barrier: 22.1 ± 0.7 kcal/mol

* * *

reactant: COCS[CH3:1].C[C:2](O)=[O:3]
product: COCS[CH2:1][C:2](C)(O)[OH:3]
bonds: broken C1-H4; formed C1-C2, H4-O3
barrier: 80.9 ± 0.6 kcal/mol

reactant: CSCO[CH3:1].C[C:2](O)=[O:3]
product: CSCO[CH2:1][C:2](C)(O)[OH:3]
bonds: broken C1-H4; formed C1-C2, H4-O3
barrier: 84.4 ± 0.6 kcal/mol

* * *

reactant: COC[C:1](F)(F)[F:2].[NH3:3]
product: COC[C:1](F)(F)[NH2:3].[FH:2]
bonds: broken C1-F2, N3-H4; formed C1-N3, F2-H4
barrier: 69.9 ± 0.6 kcal/mol

reactant: FC(F)(F)C[O:1][CH3:2].[NH3:3]
product: FC(F)(F)C[OH:1].[CH3:2][NH2:3]
bonds: broken O1-C2, N3-H4; formed O1-H4, C2-N3
barrier: 73.6 ± 0.6 kcal/mol

reactant: C[O:2][CH2:1]C(F)(F)F.[NH3:3]
product: C[OH:2].FC(F)(F)[CH2:1][NH2:3]
bonds: broken C1-O2, N3-H4; formed C1-N3, O2-H4
barrier: 81.7 ± 0.6 kcal/mol

* * *

reactant: COC[Si:1](C)(C)[CH3:2].[NH3:3]
product: COC[Si:1](C)(C)[NH2:3].[CH4:2]
bonds: broken Si1-C2, N3-H4; formed Si1-N3, C2-H4
barrier: 53.4 ± 0.6 kcal/mol

* * *

reactant: C[O:1][CH2:2]C.[NH3:3]
product: C[CH2:2][NH2:3].C[OH:1]
bonds: broken O1-C2, N3-H4; formed O1-H4, C2-N3
barrier: 80.5 ± 0.3 kcal/mol

reactant: CC[O:2][CH3:1].[NH3:3]
product: CC[OH:2].[CH3:1][NH2:3]
bonds: broken C1-O2, N3-H4; formed C1-N3, O2-H4
barrier: 80.7 ± 0.4 kcal/mol

* * *

reactant: C[O:1][CH3:2].[NH3:3]
product: C[OH:1].[CH3:2][NH2:3]
bonds: broken O1-C2, N3-H4; formed O1-H4, C2-N3
barrier: 80.2 ± 0.3 kcal/mol

reactant: CO[CH3:1].[NH3:2]
product: CO[CH2:1][NH2:2].[H:3][H:4]
bonds: broken C1-H3, N2-H4; formed C1-N2, H3-H4
barrier: 104.6 ± 0.4 kcal/mol